Computed reactions and their energies (gas phase, no zero-point energy; relative to separate molecules; products apart, ions in contact; closed-shell steps only; from a machine-learned potential)

reactant: COCC/N=C/S
product: COCCNC=S
reaction energy: -45 ± 2 kJ/mol

reactant: COCC/N=C/S
product: COCCN=C=S.[H][H]
reaction energy: 58 ± 2 kJ/mol

reactant: COCC/N=C/S
product: CN1CCOC1S
reaction energy: -36 ± 2 kJ/mol

reactant: COCC/N=C/S
product: C=NC(C)S.C=O
reaction energy: 55 ± 2 kJ/mol

---

reactant: CC1(C(=C=S)N=S)CN1
product: CC1=NC1.S=NC#CS
reaction energy: 199 ± 9 kJ/mol

---

reactant: CP/C(OP)=C(/C)NS
product: C/P=C(\OP)C(C)=N.S
reaction energy: 23 ± 3 kJ/mol

reactant: CP/C(OP)=C(/C)NS
product: CPC(S)(OP)C(C)=N
reaction energy: -47 ± 3 kJ/mol

reactant: CP/C(OP)=C(/C)NS
product: CPC(O[PH-])/C(C)=[NH+]/S
reaction energy: 188 ± 9 kJ/mol

reactant: CP/C(OP)=C(/C)NS
product: CPC(OP)/C(C)=[NH+]/[S-]
reaction energy: -5 ± 3 kJ/mol

reactant: CP/C(OP)=C(/C)NS
product: CPC(OP)/C(C)=N/S
reaction energy: -10 ± 3 kJ/mol

reactant: CP/C(OP)=C(/C)NS
product: C.C/C(=N\S)C(=P)OP
reaction energy: 57 ± 3 kJ/mol

reactant: CP/C(OP)=C(/C)NS
product: CP/C(=[O+]\P)C(C)N[S-]
reaction energy: 130 ± 9 kJ/mol

reactant: CP/C(OP)=C(/C)NS
product: CP=C=C(C)NS.OP
reaction energy: 98 ± 3 kJ/mol

---

reactant: Cc1sc(Cl)c(C)c1C
product: C=C=C(C)/C(C)=C(\S)Cl
reaction energy: 212 ± 3 kJ/mol

---

reactant: COC1CC1=O.[SiH3]CC(=S)Cl
product: CO[C@@H]1C=C1O[C@](S)(Cl)C[SiH3]
reaction energy: 21 ± 3 kJ/mol

reactant: COC1CC1=O.[SiH3]CC(=S)Cl
product: CO[C@@H]1C=C1OS[C@@H](Cl)C[SiH3]
reaction energy: 64 ± 3 kJ/mol

---

reactant: C[C@@H]1C[C@H](S)C[SiH2][C@@]1(C)Br
product: Br.CC1=C(C)[SiH2]CC(S)C1
reaction energy: 76 ± 3 kJ/mol

reactant: C[C@@H]1C[C@H](S)C[SiH2][C@@]1(C)Br
product: Br.C=C1[SiH2]C[C@@H](S)C[C@H]1C
reaction energy: 89 ± 3 kJ/mol

reactant: C[C@@H]1C[C@H](S)C[SiH2][C@@]1(C)Br
product: C[C@@H]1[C@H](C)[C@H]1[C@H](S)C[SiH2]Br
reaction energy: -9 ± 3 kJ/mol

reactant: C[C@@H]1C[C@H](S)C[SiH2][C@@]1(C)Br
product: C[C@@H]1CC=C[SiH2][C@@]1(C)Br.S
reaction energy: 86 ± 3 kJ/mol

reactant: C[C@@H]1C[C@H](S)C[SiH2][C@@]1(C)Br
product: CC(C)C(C)(Br)[SiH2]CC=S
reaction energy: 73 ± 3 kJ/mol

---

reactant: C=CC(=S)C=N.S=C/N=C1\CN1
product: C=C/C(=C\N)SS/C=N/C1=NC1
reaction energy: -107 ± 4 kJ/mol

reactant: C=CC(=S)C=N.S=C/N=C1\CN1
product: C/C=C(/S)C=N.S=C=NC1=NC1
reaction energy: -66 ± 4 kJ/mol

reactant: C=CC(=S)C=N.S=C/N=C1\CN1
product: C=C/C(S)=C\N.S=C=NC1=NC1
reaction energy: -58 ± 4 kJ/mol

---

reactant: CCN1C(=O)C(=N)CC1C
product: CCN([C]O)C(C)CC#N
reaction energy: 184 ± 3 kJ/mol

reactant: CCN1C(=O)C(=N)CC1C
product: C=C.CC1CC(=N)C(O)=N1
reaction energy: 152 ± 3 kJ/mol

reactant: CCN1C(=O)C(=N)CC1C
product: CCN1C(=O)C(N)=CC1C
reaction energy: -11 ± 3 kJ/mol

reactant: CCN1C(=O)C(=N)CC1C
product: C/C=[N+]1\C([O-])=C(N)CC1C
reaction energy: 139 ± 3 kJ/mol

reactant: CCN1C(=O)C(=N)CC1C
product: CC[N+]1=C(C)CC(N)=C1[O-]
reaction energy: 139 ± 3 kJ/mol

reactant: CCN1C(=O)C(=N)CC1C
product: CC/N=C(\C)CC(=N)C=O
reaction energy: 138 ± 3 kJ/mol

---

reactant: CC1=C(NCBr)N1
product: CC(=N)[C]NCBr
reaction energy: -86 ± 2 kJ/mol

reactant: CC1=C(NCBr)N1
product: Br.C=NC1=C(C)N1
reaction energy: 75 ± 2 kJ/mol

reactant: CC1=C(NCBr)N1
product: CC1=NC/1=N/CBr.[H][H]
reaction energy: 12 ± 2 kJ/mol

---

reactant: ClC/C=C/C1CO1.[CH2-][S+](C)C
product: C=C[C@@H](C[S+](C)C)[C@@H]1CO1.[Cl-]
reaction energy: -139 ± 3 kJ/mol

reactant: ClC/C=C/C1CO1.[CH2-][S+](C)C
product: C=C/C=C1\CO1.C[S+](C)C.[Cl-]
reaction energy: -72 ± 3 kJ/mol

---

reactant: CN/C=C(\CCl)OC
product: C=C(/C=N/C)OC.Cl
reaction energy: 47 ± 2 kJ/mol

reactant: CN/C=C(\CCl)OC
product: CNC=C=CCl.CO
reaction energy: 127 ± 2 kJ/mol

---

reactant: C=C[C@]1(C)[C@@H]2N[C@@H]21
product: C=C/C(C)=C/C=N
reaction energy: -192 ± 2 kJ/mol

reactant: C=C[C@]1(C)[C@@H]2N[C@@H]21
product: C=C/C(C)=C\C=N
reaction energy: -187 ± 2 kJ/mol

reactant: C=C[C@]1(C)[C@@H]2N[C@@H]21
product: C=CC1(C)C=NC1
reaction energy: -115 ± 2 kJ/mol

reactant: C=C[C@]1(C)[C@@H]2N[C@@H]21
product: C[C@@H]1N2[C@H]3[C@@H]2[C@@]13C
reaction energy: 54 ± 2 kJ/mol